[R]NC(=O)NC(F)(F)F ([1,3] hydrogen shift): computed barriers against R (gas phase, electronic energies; lowest routes found; machine-learned potential, ±3 kJ/mol)

R = carboxy: O=C(O)NC(=O)NC(F)(F)F → O=C(O)N/C(O)=N\C(F)(F)F

barrier, kJ/mol
NC(=O)NC(F)(F)F → N/C(O)=N\C(F)(F)F: 174
O=C(NC1CO1)NC(F)(F)F → O/C(=N/C(F)(F)F)NC1CO1: 176
O=C(NB(O)O)NC(F)(F)F → OB(O)N/C(O)=N\C(F)(F)F: 178
O=C(NC(F)F)NC(F)(F)F → O/C(=N/C(F)(F)F)NC(F)F: 179
O=C(O)NC(=O)NC(F)(F)F → O=C(O)N/C(O)=N\C(F)(F)F: 195
O=CNC(=O)NC(F)(F)F → O=CN/C(O)=N\C(F)(F)F: 216